Calculated relative energies of isomers, kJ/mol (gas phase, electronic energies; best shapes found; ±3 kJ/mol)

| isomer | energy |
|---|---|
| CC1=NOC(C)(N)C(=N)N1 | 0 |
| C/C(N)=N\OC(C)(N)C#N | 33 |
| CC(=N)NOC(C)(N)C#N | 67 |

---

| isomer | energy |
|---|---|
| CCC1=C(C)CNC(C)=N1 | 0 |
| CCC1=NC(C)=NCC1C | 2 |
| CC[C@@H]1N=C(C)N=C[C@@H]1C | 20 |
| CC[C@@H]1N=C(C)N2C[C@]12C | 69 |
| CC[C@@]12N[C@]1(C)N=C[C@@H]2C | 81 |
| C=CC(CC)/N=C(/C)N=C | 138 |
| C=C1[N-]CC(C)C(CC)=[NH+]1 | 193 |

---

| isomer | energy |
|---|---|
| O=C1CC2CCO[N+]2([O-])C1O | 0 |
| O=C(CC1CC1)C(O)[N+](=O)[O-] | 25 |
| O=C(CC1CC1)/C(O)=[N+](/[O-])O | 44 |
| O=C(CC1CC1)O/[N+]([O-])=C\O | 78 |
| O=C[N+]([O-])(O)C(=O)CC1CC1 | 127 |

---

| isomer | energy |
|---|---|
| CC/C=C(C)/C(F)=C/F | 0 |
| CC[C@@H]1C(C)=C(F)[C@H]1F | 7 |
| C/C(=C(/F)CF)C1CC1 | 30 |
| CCC(F)C(C)=C=CF | 55 |

---

| isomer | energy |
|---|---|
| C[C@@H]1C[C@](F)(CN)S1 | 0 |
| CC(S)C/C(F)=C/N | 9 |
| C=CCC(F)(S)CN | 30 |

---

| isomer | energy |
|---|---|
| CC(C)C(O)CC(=O)F | 0 |
| CC(C)C(O)C(=O)CF | 76 |
| CC(C)[C@@H]1O[C@@]1(O)CF | 149 |